Easiest reactions found, calculated (electronic energies, gas phase; products apart; closed-shell steps only; from a machine-learned potential)

CCC#CC(=S)/C(C)=C\F
1. CC=C=C=C(S)/C(C)=C\F; barrier 215 ± 3 kJ/mol, reaction energy 41 ± 3 kJ/mol
2. CC=C=C1C(=S)C1(C)CF; barrier 255 ± 3 kJ/mol, reaction energy 100 ± 3 kJ/mol
3. C/C(=C/F)C(S)=C=C1CC1; barrier 286 ± 9 kJ/mol, reaction energy 93 ± 3 kJ/mol
4. C=C(CF)C(=S)C#CCC; barrier 308 ± 3 kJ/mol, reaction energy 6 ± 3 kJ/mol

CCC[C@](O)(P)[C@@H](C)NO
1. CCCC(=P)C(C)NO.O; barrier 225 ± 3 kJ/mol, reaction energy 47 ± 3 kJ/mol
2. CCCC(=O)C(C)NO.P; barrier 307 ± 3 kJ/mol, reaction energy 37 ± 3 kJ/mol
3. CCCC(=O)P.CCNO; barrier 407 ± 3 kJ/mol, reaction energy 46 ± 3 kJ/mol

CC[Si@H]1C[C@@H](CN)O[C@H](C)O1
1. C=CO[C@H](CN)C[Si@@H](O)CC; barrier 249 ± 3 kJ/mol, reaction energy 54 ± 3 kJ/mol
2. CCOC(CN)C[Si](=O)CC; barrier 262 ± 3 kJ/mol, reaction energy 110 ± 3 kJ/mol
3. C=CO[Si@@H](CC)C[C@H](O)CN; barrier 277 ± 3 kJ/mol, reaction energy 63 ± 3 kJ/mol
4. C=C1C[Si@H](CC)O[C@@H](C)O1.N; barrier 328 ± 3 kJ/mol, reaction energy 50 ± 3 kJ/mol